Lowest calculated barriers found (gas phase, no zero-point energy; reactants and products apart; closed-shell steps only; from a machine-learned potential)

{
 "reactant": "CN(C=S)SS.ONc1cnnnc1Cl",
 "reactions_kj_mol": [
  {
   "product": "CN(SS)[C@@H]1S[C@@H]2N=NN1C(Cl)=C2NO",
   "barrier": 128,
   "reaction_energy": 58,
   "error": 4,
   "type": "[4+2] cycloaddition"
  },
  {
   "product": "CN(SS)C(=S)N1N=CC(NO)C(Cl)=N1",
   "barrier": 246,
   "reaction_energy": -21,
   "error": 4,
   "type": "addition"
  },
  {
   "product": "CN(CSONc1cnnnc1Cl)SS",
   "barrier": 280,
   "reaction_energy": 26,
   "error": 5,
   "type": "addition"
  }
 ]
}

---

{
 "reactant": "C=CC(=O)CCOC",
 "reactions_kj_mol": [
  {
   "product": "COCCC1=CCO1",
   "barrier": 232,
   "reaction_energy": 113,
   "error": 1,
   "type": "ring closure (ring of 4)"
  },
  {
   "product": "C=CC(=O)C=C.CO",
   "barrier": 237,
   "reaction_energy": 72,
   "error": 1,
   "type": "loss of methanol"
  },
  {
   "product": "C=C/C(O)=C\\COC",
   "barrier": 284,
   "reaction_energy": 45,
   "error": 1,
   "type": "[1,3] hydrogen shift"
  },
  {
   "product": "C=C/C(O)=C/COC",
   "barrier": 288,
   "reaction_energy": 23,
   "error": 1,
   "type": "[1,3] hydrogen shift"
  },
  {
   "product": "C=C=C(O)CCOC",
   "barrier": 300,
   "reaction_energy": 109,
   "error": 1,
   "type": "[1,3] hydrogen shift"
  },
  {
   "product": "C=CC=O.C=COC",
   "barrier": 329,
   "reaction_energy": 103,
   "error": 1
  },
  {
   "product": "COCCC1(O)C=C1",
   "barrier": 334,
   "reaction_energy": 174,
   "error": 1
  },
  {
   "product": "C=CC1(O)CCOC1",
   "barrier": 346,
   "reaction_energy": -16,
   "error": 1
  }
 ]
}